Calculated reactions, lowest barriers found (gas phase, electronic energies; reactants and products apart; closed-shell steps only)

Reactant: C[C@@]12C(=S)CNN1[C@@H]2O
Product: CC1=C([S-])CN/[N+]1=C/O
Reaction energy: 0.0 ± 0.6 kcal/mol
Barrier: 38.5 ± 2.1 kcal/mol


Reactant: NCCO[C@@](O)(F)[C@H](N)F
Product: F.NCCO[C@]1(F)O[C@H]1N
Reaction energy: +32.5 ± 0.7 kcal/mol
Barrier: 34.0 ± 0.7 kcal/mol

Reactant: NCCO[C@@](O)(F)[C@H](N)F
Product: F.NCCOC(=O)C(N)F
Reaction energy: +3.1 ± 0.7 kcal/mol
Barrier: 37.6 ± 0.7 kcal/mol

Reactant: NCCO[C@@](O)(F)[C@H](N)F
Product: NC(F)C(=O)F.NCCO
Reaction energy: +14.4 ± 0.7 kcal/mol
Barrier: 46.5 ± 0.7 kcal/mol

Reactant: NCCO[C@@](O)(F)[C@H](N)F
Product: F.N=CC(O)(F)OCCN
Reaction energy: +18.1 ± 0.7 kcal/mol
Barrier: 48.3 ± 0.7 kcal/mol

Reactant: NCCO[C@@](O)(F)[C@H](N)F
Product: F.NCCO/C(O)=C(/N)F
Reaction energy: +32.8 ± 0.7 kcal/mol
Barrier: 54.4 ± 0.7 kcal/mol

Reactant: NCCO[C@@](O)(F)[C@H](N)F
Product: C=CN.NC(F)C(O)(O)F
Reaction energy: +12.5 ± 0.7 kcal/mol
Barrier: 73.1 ± 0.7 kcal/mol


Reactant: N=COC1CN1.OC/C=C/NO
Product: OC[C@@H](/C=N\O)NCO[C@H]1CN1
Reaction energy: -16.7 ± 0.8 kcal/mol
Barrier: 43.8 ± 0.8 kcal/mol


Reactant: CC(C)(OC#N)C1=CC1
Product: CC(C)=C1CC1N=C=O
Reaction energy: -36.9 ± 0.6 kcal/mol
Barrier: 15.3 ± 0.6 kcal/mol

Reactant: CC(C)(OC#N)C1=CC1
Product: C=C(C)C1=CC1.N=C=O
Reaction energy: -8.2 ± 0.6 kcal/mol
Barrier: 28.7 ± 0.6 kcal/mol

Reactant: CC(C)(OC#N)C1=CC1
Product: CC(C)=C=CCN=C=O
Reaction energy: -43.3 ± 0.6 kcal/mol
Barrier: 36.9 ± 0.7 kcal/mol

Reactant: CC(C)(OC#N)C1=CC1
Product: CC1(C)OC(=N)C12C=C2
Reaction energy: -6.7 ± 0.6 kcal/mol
Barrier: 54.7 ± 0.7 kcal/mol


Reactant: C=CB(C)C(=O)F
Product: C=CB(C)F.[C-]#[O+]
Reaction energy: -28.1 ± 0.5 kcal/mol
Barrier: 7.9 ± 0.5 kcal/mol

Reactant: C=CB(C)C(=O)F
Product: C[B-]1(C(=[OH+])F)C=C1
Reaction energy: +51.7 ± 0.5 kcal/mol
Barrier: 60.7 ± 0.5 kcal/mol

Reactant: C=CB(C)C(=O)F
Product: C=CB1OC1(C)F
Reaction energy: +5.4 ± 0.5 kcal/mol
Barrier: 74.7 ± 0.5 kcal/mol


Reactant: C[C@@]12O[C@@H]1CNS2
Product: CC(=O)C1CNS1
Reaction energy: -1.0 ± 0.5 kcal/mol
Barrier: 48.4 ± 0.6 kcal/mol

Reactant: C[C@@]12O[C@@H]1CNS2
Product: C=C1SNCC1O
Reaction energy: -7.3 ± 0.5 kcal/mol
Barrier: 50.2 ± 0.5 kcal/mol

Reactant: C[C@@]12O[C@@H]1CNS2
Product: CC(=O)C/C=[NH+]\[S-]
Reaction energy: -7.5 ± 0.5 kcal/mol
Barrier: 60.5 ± 0.5 kcal/mol

Reactant: C[C@@]12O[C@@H]1CNS2
Product: CC1=[O+]C1CN[S-]
Reaction energy: +61.0 ± 2.1 kcal/mol
Barrier: 65.1 ± 2.1 kcal/mol


Reactant: CC(=S)/N=C\Cl.NC(C=O)CO
Product: C=C(/N=C\Cl)S[C@@H](O)[C@@H](N)CO
Reaction energy: -3.8 ± 0.8 kcal/mol
Barrier: 30.1 ± 0.8 kcal/mol

Reactant: CC(=S)/N=C\Cl.NC(C=O)CO
Product: C/C(S)=N/[C@@H](Cl)C(=O)[C@H](N)CO
Reaction energy: -17.7 ± 0.8 kcal/mol
Barrier: 38.5 ± 0.9 kcal/mol

Reactant: CC(=S)/N=C\Cl.NC(C=O)CO
Product: C[C@@H](/N=C\Cl)SOC[C@H](N)C=O
Reaction energy: +2.5 ± 0.8 kcal/mol
Barrier: 61.6 ± 0.8 kcal/mol


Reactant: C/N=C(\S)Cl.OC1(CCl)CO1
Product: CN[C@@](S)(Cl)O[C@@]1(CCl)CO1
Reaction energy: -5.3 ± 0.8 kcal/mol
Barrier: 36.4 ± 0.8 kcal/mol